[4+2] cycloaddition: 12 computed examples (electronic energies, gas phase; relative to separate molecules; closed-shell steps only; ±0.9 kcal/mol)

barrier in kcal/mol
- C=C(C#N)CBr.N=C(F)C=O → C=C(CBr)C1=NNC(F)=CO1: 49.6
- O=C=C1CNS1.OC/N=N\C=S → O=C1SC=NN(CO)C12CNS2: 4.2
- C=C(Br)C1=NC1.ON1CC1=C=S → ON1C/C1=C1\SCC(Br)=C2CN21: 11.9
- C=N/C=C\SC.FC1=CC2CN12 → CS[C@@H]1C=NC[C@H]2[C@@H]3CN3[C@@]12F: 20.1
- C=C1C=CC1=C.O=C=C1NC1=O → C=C1C=CC12COC1=C(N1)C2=O: 37.6
- OC1=CN=NC1.O[C]C1=C(Br)C1 → O[C][C@@]12C[C@]1(Br)[C@]1(O)C=NN2C1: 0.4
- C=C(N)C(=O)S.O=C=C(O)C=O → NC1(C(=O)S)CC(=O)C(O)=CO1: 16.5
- C=N/C=C\SC.FC1=CC2CN12 → CS[C@@H]1C=NC[C@@]2(F)[C@@H]1[C@@H]1CN12: 23.1
- C=C(Br)C1=NC1.ON1CC1=C=S → ON1CC12C(=S)CC(Br)=C1CN12: 29.0
- C=NC(=C)OO.CCN1C=C1C → CCN1[C@@H]2CC(OO)=NC[C@@]21C: 6.0
- C=C1C=CC1=C.O=C=C1NC1=O → C=C1C2=C[C@@H]1[C@@]1(NC1=O)C(=O)C2: 24.2
- CN1C=C(Br)SC1=N.O=C(F)C1=NN(S)S1 → CN1C(=N)S[C@@]2(Br)OC(F)=C3SN(S)N3[C@@H]12: 43.2